Calculated relative energies of isomers, eV (gas phase, no zero-point energy; best shapes found; machine-learned potential, ±0.02 eV)

CC1=NN=C[C@H](CCO)[C@H]1O  0.00
C/C(C=O)=N/N/C=C/CCO  0.32
CC(=C/O)/N=N\C=C\CCO  1.20

CC#C/C(=N\O)NN  0.00
CC#C/C(=N/O)NN  0.11
CC#CC(N=O)NN  0.96
C=C=C1C(NN)N1O  1.81

O/N=C/N=C1\CCCO1  0.00
C=CC/C(O)=N\C=N\O  0.33
ON/C=N\C1=CCCO1  0.74
ON/C=N\[C@]12C[C@H]1CO2  2.25

CN=C=C=CN=C=O  0.00
Cn1c#ccnc1=O  1.03
COc1nc#ccn1  1.28

CNCC1CCOC1=O  0.00
O=C1CNCC1CCO  0.53
CNCC1=C(O)OCC1  0.93
OCCC1=C(O)CNC1  1.02
CNCC(=C=O)CCO  1.48
C=[NH+]C/C(=C/[O-])CCO  2.95

C=C1C(=N)C1(F)CF  0.00
FC[C@]1(F)C2=[NH+][CH-][C@@H]21  1.49
FCC1(F)C2=C1NC2  2.13

C=CCSC(C)=O  0.00
CC(=O)CC1CS1  0.11
C=C(S)CC(C)=O  0.18
CC(=O)/C=C/CS  0.20
CC(=O)/C=C\CS  0.22
CC(=O)C/C=C/S  0.26
C/C(O)=C/C1CS1  0.41
C=C(O)CC1CS1  0.59

O=C(O)C1CS1  0.00
C=C(S)C(=O)O  0.02
C=[S+]/C=C(\[O-])O  1.18
OC(O)=C1CS1  1.54

F[B-]1(SS)C=CC[NH2+]1  0.00
FC1CCNB1SS  0.86
FCCCNB1SS1  0.91
FC1CC[NH2+][B-]12SS2  1.04
FC1CC=[NH+][BH-]1SS  1.86
C=NB(SS)C(C)F  1.88

COC(CP)OC  0.00
COC(C)(P)OC  0.05
COCC(P)OC  0.41